Addition, calculated (gas phase, electronic energies; relative to separate molecules; closed-shell steps only; ±0.8 kcal/mol)

barrier, reaction energy in kcal/mol
CN(C)C.COC(=O)OCC(N)=O → COC(=O)OCC(N)(O)CN(C)C: 79.5, -0.7
C=P.COC(=O)OCC1CC1 → COC(=O)OCC1(PC)CC1: 65.7, -30.1
C=CCOC(=O)OC.P → COC(=O)OCC(C)P: 45.2, -26.6
C=C(C)N1C=C1.S=C1CCP1 → CC(C)(SC1=PCC1)N1C=C1: 13.9, -28.8
CO.COC(=O)OCP(C)C → COC(O)(CO)OCP(C)C: 83.9, 5.7
C=CO.COCCOC(=O)OC → COCCOC(O)(CC=O)OC: 28.9, -1.2